Computed reactions and barriers (electronic energies, gas phase; reactants and products apart; closed-shell steps only)

CC(=O)C[PH:3][CH2:2][O:1]C>>CC(=O)C[P:3]=[CH2:2].C[OH:1]
broken O1–C2, P3–H4; formed O1–H4
barrier 224 ± 2 kJ/mol, ΔE 54 ± 2 kJ/mol

COC[PH:1]C[C:2](C)=[O:3]>>COC[P:1]1C[C:2]1(C)[OH:3]
broken P1–H4; formed P1–C2, O3–H4
barrier 230 ± 2 kJ/mol, ΔE 58 ± 2 kJ/mol

COCP[CH2:1]C(C)=[O:2]>>COCP/[CH:1]=C(/C)[OH:2]
broken C1–H3; formed O2–H3
barrier 265 ± 2 kJ/mol, ΔE 23 ± 2 kJ/mol

COCPCC([CH3:1])=[O:2]>>COCPCC(=[CH2:1])[OH:2]
broken C1–H3; formed O2–H3
barrier 287 ± 2 kJ/mol, ΔE 45 ± 2 kJ/mol

COC[PH:1][CH2:2][C:3](=O)[CH3:4]>>COC[P:1]=[CH2:2].[CH4:4].[O+]#[C-:3]
broken P1–H5, C2–C3, C3–C4; formed C4–H5
barrier 333 ± 2 kJ/mol, ΔE 118 ± 2 kJ/mol

C=C[CH:1]([F:2])[CH2:3]OC(C)C>>C=C/[CH:1]=[CH:3]\OC(C)C.[FH:2]
broken C1–F2, C3–H4; formed F2–H4
barrier 251 ± 3 kJ/mol, ΔE 22 ± 3 kJ/mol

C=[CH:1][CH:2](COC(C)C)[F:3]>>C=[C:1]=[CH:2]COC(C)C.[FH:3]
broken C1–H4, C2–F3; formed F3–H4
barrier 314 ± 3 kJ/mol, ΔE 100 ± 3 kJ/mol

C=CC(F)[CH2:1][O:2][CH:3](C)C>>C=CC(F)[CH:1]=[O:2].C[CH2:3]C
broken C1–H4, O2–C3; formed C3–H4
barrier 388 ± 9 kJ/mol, ΔE 38 ± 3 kJ/mol

CO[CH2:1][N:2](CN)[O:3]CCO>>CO/[CH:1]=[N:2]\CN.OCC[OH:3]
broken C1–H4, N2–O3; formed O3–H4
barrier 238 ± 3 kJ/mol, ΔE -102 ± 3 kJ/mol

COC[N:1]([CH2:2][NH2:3])[O:4]CCO>>COC[N:1]([CH2:2][O:4]CCO)[NH2:3]
broken N1–O4, C2–N3; formed N1–N3, C2–O4
barrier 330 ± 3 kJ/mol, ΔE -47 ± 3 kJ/mol

COCN(CN)O[CH2:1][CH2:2][OH:3]>>COCN(CN)O[CH3:1].[CH2:2]=[O:3]
broken C1–C2, O3–H4; formed C1–H4
barrier 467 ± 3 kJ/mol, ΔE 94 ± 3 kJ/mol

C=CC(C1=C([CH3:2])CC1=O)=[S:1]>>C=C/C(=C1\C(=O)CC1=[CH2:2])[SH:1]
broken C2–H3; formed S1–H3
barrier 116 ± 3 kJ/mol, ΔE 16 ± 3 kJ/mol

C=CC(C1=[C:2]([CH3:3])CC1=O)=[S:1]>>C=CC1=C2C(=O)C[CH:2]2[CH2:3][S:1]1
broken C3–H4; formed S1–C3, C2–H4
barrier 242 ± 9 kJ/mol, ΔE -15 ± 3 kJ/mol

CC1=[C:3](C(=S)[CH:2]=[CH2:1])C(=O)[CH2:4]1>>CC1=[CH:4]C(=O)[C@@:3]12C(=S)[C@H:2]2[CH3:1]
broken C4–H5; formed C1–H5, C2–C3
barrier 284 ± 3 kJ/mol, ΔE 93 ± 3 kJ/mol

C=CC(=S)C1=C(C)[CH2:1]C1=[O:2]>>C=CC(=S)C1=C([OH:2])[CH:1]=C1C
broken C1–H3; formed O2–H3
barrier 372 ± 3 kJ/mol, ΔE 158 ± 3 kJ/mol

CC/[N:1]=C(C)\C=C(\N)[OH:2]>>CC[NH:1]/C(C)=C\C(N)=[O:2]
broken O2–H3; formed N1–H3
barrier 70 ± 3 kJ/mol, ΔE -109 ± 3 kJ/mol

CC/N=C(C)\C=[C:1](\[NH2:2])[OH:3]>>CC/N=C(/C)C=[C:1]=[O:3].[NH3:2]
broken C1–N2, O3–H4; formed N2–H4
barrier 161 ± 3 kJ/mol, ΔE 55 ± 3 kJ/mol

CC/N=C(C)\[CH:1]=C(\N)[OH:2]>>CC/N=C(/C)[CH2:1]C(N)=[O:2]
broken O2–H3; formed C1–H3
barrier 183 ± 3 kJ/mol, ΔE -75 ± 3 kJ/mol

CC/N=C(C)\[CH:1]=C(/O)[NH2:2]>>CC/N=C(/C)[CH2:1]C(O)=[NH:2]
broken N2–H3; formed C1–H3
barrier 246 ± 3 kJ/mol, ΔE -32 ± 3 kJ/mol

CC/N=C(C)\C=[C:1](\[NH2:2])[OH:3]>>CC/N=C(/C)C=[C:1]=[NH:2].[OH2:3]
broken C1–O3, N2–H4; formed O3–H4
barrier 265 ± 3 kJ/mol, ΔE 97 ± 3 kJ/mol

F/[C:1](Cl)=C(/Cl)[SH:2].O=C(Cl)[N:4]=[CH2:3]>>O=C(Cl)[NH:4][CH2:3][C:1](F)(Cl)C(Cl)=[S:2]
broken S2–H5; formed C1–C3, H5–N4
barrier 43 ± 3 kJ/mol, ΔE -184 ± 3 kJ/mol

ClC(N=[CH2:3])=[O:4].F/[C:1](Cl)=[C:2](\S)Cl>>F[C@@:1]1(Cl)[C@:2](S)(Cl)[O:4]C(Cl)=N[CH2:3]1
formed C1–C3, C2–O4
barrier 91 ± 3 kJ/mol, ΔE -122 ± 3 kJ/mol

C=N[C:3](Cl)=[O:4].F/[C:1](Cl)=C(/Cl)[SH:2]>>C=N[C@@:3](Cl)([C@:1](F)(Cl)C(Cl)=[S:2])[OH:4]
broken S2–H5; formed C1–C3, H5–O4
barrier 112 ± 3 kJ/mol, ΔE -41 ± 3 kJ/mol

C=N[C:2](=O)[Cl:3].F/C(Cl)=C(/Cl)[SH:1]>>C=N[C:2](=O)[S:1]/C(Cl)=C(\F)Cl.[ClH:3]
broken S1–H4, C2–Cl3; formed S1–C2, H4–Cl3
barrier 135 ± 3 kJ/mol, ΔE -28 ± 3 kJ/mol

C=N[C:2](Cl)=[O:3].F/C(Cl)=C(/Cl)[SH:1]>>C=N[C:2](Cl)([S:1]/C(Cl)=C(\F)Cl)[OH:3]
broken S1–H4; formed S1–C2, H4–O3
barrier 136 ± 3 kJ/mol, ΔE -15 ± 3 kJ/mol